Dissociation, calculated barrier and reaction energy (gas phase, no zero-point energy; products apart, ions in contact)

barrier, reaction energy in kcal/mol
CNC(Br)C(C)C>>C/[NH+]=C\C(C)C.[Br-]  17.4 ± 0.5  8.8 ± 0.5
CC(/N=C\[O-])[NH+]=O>>C/C=N/C=O.N=O  10.0 ± 0.5  3.2 ± 2.1
CCNC(O)(Cl)CC>>CC/[NH+]=C(\O)CC.[Cl-]  9.0 ± 0.6  -1.6 ± 0.6
CO/C=[NH+]/C(C)=O>>CC#[O+].COC=N  33.0 ± 0.5  31.6 ± 0.5
CC[C@@](Cl)(N=S)[C@H](N)NC>>C/[NH+]=C/N.CC/C(Cl)=N/[S-]  10.2 ± 2.1  -13.2 ± 2.1
CCNC(Br)C(C)(C)C=N>>CC/[NH+]=C/C(C)(C)C=N.[Br-]  19.6 ± 0.7  10.2 ± 0.7